Computed barriers and reaction energies (electronic energies, gas phase; reactants and products apart; closed-shell steps only; from a machine-learned potential)

CO/[N:3]=C(\P)[OH:4].ClC(N1C=[CH:2]1)=[CH2:1]>>CO[N:3](C(P)=[O:4])[CH:2]1[CH-]/[N+]1=C(/Cl)[CH3:1]
broken O4-H5; formed C1-H5, C2-N3
activation energy 92 ± 4 kJ/mol   ΔE = -114 ± 4 kJ/mol

CO/[N:3]=C(\P)[OH:4].Cl[C:2](N1C=C1)=[CH2:1]>>CO[N:3](C(P)=[O:4])[C:2](Cl)(N1C=C1)[CH3:1]
broken O4-H5; formed C1-H5, C2-N3
activation energy 110 ± 4 kJ/mol   ΔE = -128 ± 4 kJ/mol

CC1(F)C[C:2]1=[CH2:1].CC1O[NH:3][SiH2]1>>C[C@@H]1O[N:3]([CH2:1][C@H:2]2C[C@]2(C)F)[SiH2]1
broken N3-H4; formed C1-N3, C2-H4
activation energy 183 ± 3 kJ/mol   ΔE = -144 ± 3 kJ/mol

N[CH2:1][O:2][CH:3](O)C#[C:4]Cl>>N[CH:1]=[O:2].O[CH:3]=C=[CH:4]Cl
broken C1-H5, O2-C3; formed C4-H5
activation energy 188 ± 3 kJ/mol   ΔE = -53 ± 2 kJ/mol

NC[O:1][CH:2](C#CCl)[OH:3]>>ClC#C[CH:2]=[O:3].NC[OH:1]
broken O1-C2, O3-H4; formed O1-H4
activation energy 192 ± 2 kJ/mol   ΔE = +53 ± 2 kJ/mol

OC(C#CCl)[O:3][CH2:2][NH2:1]>>OC(C#CCl)[OH:3].[NH:1]=[CH2:2]
broken N1-H4, C2-O3; formed O3-H4
activation energy 221 ± 2 kJ/mol   ΔE = +82 ± 2 kJ/mol

NC[O:1][CH:2](O)C#[C:3]Cl>>NC[O:1][C:3](Cl)=C=[CH:2]O
broken O1-C2; formed O1-C3
activation energy 237 ± 2 kJ/mol   ΔE = -19 ± 2 kJ/mol

NCO[CH2:1][CH2:2][CH:3]=S>>NCO[CH:1]=[CH2:2].S=[CH2:3]
broken C1-H4, C2-C3; formed C3-H4
activation energy 226 ± 2 kJ/mol   ΔE = +103 ± 2 kJ/mol

NCOC[CH2:1]C=[S:2]>>NCOC/[CH:1]=C\[SH:2]
broken C1-H3; formed S2-H3
activation energy 257 ± 2 kJ/mol   ΔE = +1 ± 2 kJ/mol

C(C[CH:3]=[S:4])O[CH2:2][NH2:1]>>C1C[CH:3]([S:4][NH2:1])[CH2:2]O1
broken N1-C2; formed N1-S4, C2-C3
activation energy 299 ± 2 kJ/mol   ΔE = -34 ± 2 kJ/mol

C=N[C@@H](C)/C(=[N:1]\O)[C@@H:2]([SiH2]C)[SiH3:3]>>C=NC(C)/C([N:1](O)[SiH3:3])=[CH:2]/[SiH2]C
broken C2-Si3; formed N1-Si3
activation energy 118 ± 3 kJ/mol   ΔE = +32 ± 3 kJ/mol

C[SiH2][C@@H]([SiH3])/[C:3](=N/[OH:4])[C@H](C)[N:2]=[CH2:1]>>C[SiH2][C@@H]([SiH3])[C@@:3]1(N=[O:4])[C@H](C)[NH:2][CH2:1]1
broken O4-H5; formed C1-C3, N2-H5
activation energy 225 ± 3 kJ/mol   ΔE = +101 ± 3 kJ/mol

C[SiH2][C@@H]([SiH3])/C([C@H:3](C)[N:2]=[CH2:1])=[N:4]/O>>C[SiH2]C([SiH3])/C(=[CH:3]\C)[NH:4]O.[CH:1]#[N:2]
broken C1-H5, N2-C3; formed N4-H5
activation energy 234 ± 3 kJ/mol   ΔE = +69 ± 3 kJ/mol

C=N[C@@H:1](C)/C([C@H]([SiH3])[SiH2]C)=[N:2]\[OH:3]>>C=N[C@@:1]1(C)C([C@H]([SiH3])[SiH2]C)=[N:2]1.[OH2:3]
broken C1-H4, N2-O3; formed C1-N2, O3-H4
activation energy 275 ± 9 kJ/mol   ΔE = +7 ± 3 kJ/mol

C[SiH2][C@@H:4]([SiH3])/[C:3](=N/O)[C@H:2](C)N=[CH2:1]>>C/[CH:2]=N/[CH3:1].C[SiH2][C:4]([SiH3])=[C:3]=NO
broken C2-C3, C4-H5; formed C1-H5
activation energy 280 ± 3 kJ/mol   ΔE = +130 ± 3 kJ/mol

C=[N:1][C@@H:2](C)/C(=N\O)[C@H]([SiH3])[SiH2:3]C>>C=[N:1][Si@@H:3](C)[C@@H]([SiH3])/C(=N/O)[CH2:2]C
broken N1-C2, Si3-H4; formed N1-Si3, C2-H4
activation energy 355 ± 3 kJ/mol   ΔE = -93 ± 3 kJ/mol

CP(C)C1=C([O-])[O:1][C:2](=O)[CH:3]1[O:4]C>>CP(C)/C(C(=O)[O-:1])=[CH:3]/[C:2](=O)[O:4]C
broken O1-C2, C3-O4; formed C2-O4
activation energy 90 ± 4 kJ/mol   ΔE = -17 ± 4 kJ/mol

C=C(C)[C:1](CC)([SH:2])[C:3](=O)[OH:4]>>C=C(C)[C-:1](CC)[SH2+:2].O=[C:3]=[O:4]
broken C1-C3, O4-H5; formed S2-H5
activation energy 252 ± 3 kJ/mol   ΔE = +210 ± 3 kJ/mol

C=C(C)[C:1](CC)([SH:2])[C:3](O)=[O:4]>>C=C(C)[C:1](CC)=[S:2].O[C:3][OH:4]
broken C1-C3, S2-H5; formed O4-H5
activation energy 253 ± 3 kJ/mol   ΔE = +255 ± 3 kJ/mol

CCC(S)(C(=O)[OH:3])[C:2](C)=[CH2:1]>>CC[C@]1(S)C(=O)[O:3][CH2:1][C@@H:2]1C
broken O3-H4; formed C1-O3, C2-H4
activation energy 314 ± 3 kJ/mol   ΔE = -42 ± 3 kJ/mol

CCC(S)(C(=[CH2:1])[CH3:2])[C:3](O)=[O:4]>>CCC1(S)C(=[CH2:2])[CH2:1][C:3]1(O)[OH:4]
broken C2-H5; formed C1-C3, O4-H5
activation energy 321 ± 3 kJ/mol   ΔE = +96 ± 3 kJ/mol

C=C(C)[C:1](C(=O)O)([SH:2])[CH2:3]C>>C=C(C)[C:1](C(=O)O)=[S:2].C[CH3:3]
broken C1-C3, S2-H4; formed C3-H4
activation energy 330 ± 3 kJ/mol   ΔE = +78 ± 3 kJ/mol

C=C(C)[C:1](CC)([SH:2])[C:3](=O)O>>C=C(C)[C:1](CC)=[S:2].O=[CH:3]O
broken C1-C3, S2-H4; formed C3-H4
activation energy 396 ± 9 kJ/mol   ΔE = +77 ± 3 kJ/mol

BN/C([CH3:1])=[N:2]\N>>BNC(=[CH2:1])[NH:2]N
broken C1-H3; formed N2-H3
activation energy 273 ± 2 kJ/mol   ΔE = +45 ± 2 kJ/mol

C/[C:3](=N/N)[NH:2][BH2:1]>>C/[CH:3]=N/N.[BH:1]=[NH:2]
broken B1-H4, N2-C3; formed C3-H4
activation energy 331 ± 2 kJ/mol   ΔE = +97 ± 2 kJ/mol

O=[C:1]1C=C(F)[CH:2]1O>>O=[C:1]=C/C(F)=[CH:2]/O
broken C1-C2
activation energy 96 ± 2 kJ/mol   ΔE = -14 ± 2 kJ/mol

O=C1C=[C:1](F)[CH:2]1[OH:3]>>O=C(/C=[CH:1]/F)[CH:2]=[O:3]
broken C1-C2, O3-H4; formed C1-H4
activation energy 264 ± 2 kJ/mol   ΔE = -46 ± 2 kJ/mol

O[CH:2]1C(F)=CC1=[O:1]>>O[C:2]1=C(F)C=C1[OH:1]
broken C2-H3; formed O1-H3
activation energy 382 ± 2 kJ/mol   ΔE = +213 ± 2 kJ/mol

CN1C[NH:1]C(=[S:2])N1C>>CN1C[N:1]=C([SH:2])N1C
broken N1-H3; formed S2-H3
activation energy 186 ± 2 kJ/mol   ΔE = +58 ± 2 kJ/mol

C[N:4]1C(=[S:3])NC[N:2]1[CH3:1]>>C/[N:4]=C(/NC[N:2]=[CH2:1])[SH:3]
broken C1-H5, N2-N4; formed S3-H5
activation energy 255 ± 3 kJ/mol   ΔE = +16 ± 2 kJ/mol

C[N:1]1CNC(=S)[N:2]1[CH3:3]>>C[NH:1]CNC(=S)[N:2]=[CH2:3]
broken N1-N2, C3-H4; formed N1-H4
activation energy 314 ± 2 kJ/mol   ΔE = -24 ± 2 kJ/mol

C[N:3]1C(=S)NC[N:2]1[CH3:1]>>C[NH:3]C(=S)NC[N:2]=[CH2:1]
broken C1-H4, N2-N3; formed N3-H4
activation energy 327 ± 3 kJ/mol   ΔE = -37 ± 2 kJ/mol

CN1C[NH:1]C(=S)[N:2]1C>>CN1C[N:1]=C([S-])[NH+:2]1C
broken N1-H3; formed N2-H3
activation energy 346 ± 2 kJ/mol   ΔE = +102 ± 2 kJ/mol

C[N:3]1C(=S)NC[N:2]1[CH3:1]>>C[N:3]1C(=S)NC[NH:2][CH2:1]1
broken C1-H4, N2-N3; formed C1-N3, N2-H4
activation energy 399 ± 9 kJ/mol   ΔE = -96 ± 2 kJ/mol

C#C/[N:1]=C1\[C@@H](Cl)[C@:2]12C[C@@H:3]2[CH3:4]>>C#C[NH:1]C1=[C:2](C[CH:3]=[CH2:4])C1Cl
broken C2-C3, C4-H5; formed N1-H5
activation energy 148 ± 3 kJ/mol   ΔE = -9 ± 3 kJ/mol

C[C@H]1C[C@@:3]12/C(=N/C#[CH:1])[C@H:2]2Cl>>C[C@H]1C/[C:3]1=C1\N=C=[CH:1][C@H:2]1Cl
broken C2-C3; formed C1-C2
activation energy 197 ± 9 kJ/mol   ΔE = +48 ± 9 kJ/mol

C[C@H]1C[C@@]12/C(=N/C#[CH:1])[C@H:2]2Cl>>C[C@H]1C[C@@]12C(N=C=[CH2:1])=[C:2]2Cl
broken C2-H3; formed C1-H3
activation energy 259 ± 3 kJ/mol   ΔE = +27 ± 3 kJ/mol

C[C@H]1C[C@@]12/C(=N/C#[CH:1])[C@H:2]2[Cl:3]>>C[C@H]1C[C@@]12C(N=C=[CH:1][Cl:3])=[CH:2]2
broken C2-Cl3; formed C1-Cl3
activation energy 264 ± 3 kJ/mol   ΔE = +52 ± 3 kJ/mol